Easiest reactions found, calculated (gas phase, electronic energies; reactants and products apart; closed-shell steps only)

CC1C=CCC1.OC1=NCC1
- C[C@@H]1CCC[C@H]1N1CCC1=O: reaction energy -162 ± 3 kJ/mol; activation energy 109 ± 3 kJ/mol
- C[C@@H]1CC[C@H]([C@@]2(O)CC=N2)C1: reaction energy -67 ± 3 kJ/mol; activation energy 158 ± 3 kJ/mol
- CC1=C[C@@H]([C@]2(O)CCN2)CC1: reaction energy -77 ± 3 kJ/mol; activation energy 169 ± 3 kJ/mol
- C[C@@H]1CC[C@@H]([C@@]2(O)CC=N2)C1: reaction energy -66 ± 3 kJ/mol; activation energy 174 ± 3 kJ/mol
- CC1=C[C@@H](N2CC[C@@H]2O)CC1: reaction energy -53 ± 3 kJ/mol; activation energy 183 ± 3 kJ/mol
- C[C@@H]1CCC[C@H]1OC1=NCC1: reaction energy -69 ± 3 kJ/mol; activation energy 189 ± 3 kJ/mol
- C[C@@H]1CCC[C@H]1[C@H]1CN=C1O: reaction energy -101 ± 3 kJ/mol; activation energy 350 ± 3 kJ/mol


C=CC(O)PS.CN(S)C1=CN(Br)O1
- CN(S)C1(C/C=C(\O)PS)CN(Br)O1: reaction energy -140 ± 4 kJ/mol; activation energy 154 ± 4 kJ/mol


C=C(N)C=C1C=CC(=[N+]([O-])[O-])C=C1
- C=C(N)[CH-]c1ccc(ON=O)cc1: reaction energy +84 ± 4 kJ/mol; activation energy 321 ± 9 kJ/mol


O=C=NC#CO[SiH2]CO
- O=CN=C=C1O[SiH]1CO: reaction energy +74 ± 3 kJ/mol; activation energy 217 ± 3 kJ/mol
- O=C=NC1[C]O[SiH2]CO1: reaction energy +64 ± 3 kJ/mol; activation energy 261 ± 9 kJ/mol
- C=O.O=C=NC#C[O+]=[SiH-].[H][H]: reaction energy +301 ± 3 kJ/mol; activation energy 316 ± 3 kJ/mol


C=C(N)C(=C)F.C=CCSP
- NC1=C(F)CCC(CSP)C1: reaction energy -188 ± 3 kJ/mol; activation energy 102 ± 3 kJ/mol
- NC1=C(F)CC(CSP)CC1: reaction energy -188 ± 3 kJ/mol; activation energy 109 ± 3 kJ/mol
- C=C(F)C(=N)CC(C)CSP: reaction energy -108 ± 3 kJ/mol; activation energy 168 ± 3 kJ/mol


C/C(C=C=O)=C1/CCO1
- C/C(=C/C=O)C1=CCO1: reaction energy +16 ± 2 kJ/mol; activation energy 174 ± 2 kJ/mol
- CC1(C2=CCO2)C=C1O: reaction energy +201 ± 2 kJ/mol; activation energy 305 ± 2 kJ/mol
- C=C(C)C1=CCO1.[C-]#[O+]: reaction energy +25 ± 2 kJ/mol; activation energy 325 ± 2 kJ/mol


OB[C@@H]1NC[C@](O)(S)O1
- O=C(S)CNC(O)BO: reaction energy -15 ± 3 kJ/mol; activation energy 164 ± 3 kJ/mol
- O.OBC1NCC(=S)O1: reaction energy +26 ± 3 kJ/mol; activation energy 178 ± 3 kJ/mol


CC[C@@]1(C)OCC[C@H]1S
- C/C=C(\C)C(S)CCO: reaction energy +49 ± 3 kJ/mol; activation energy 279 ± 3 kJ/mol
- C=C(CC)C(S)CCO: reaction energy +52 ± 3 kJ/mol; activation energy 282 ± 3 kJ/mol
- CCC1(C)C=CCO1.S: reaction energy +81 ± 3 kJ/mol; activation energy 292 ± 3 kJ/mol
- CCC(C)OCCC=S: reaction energy +78 ± 3 kJ/mol; activation energy 298 ± 3 kJ/mol
- CC/C(C)=C(/S)CCO: reaction energy +38 ± 3 kJ/mol; activation energy 345 ± 3 kJ/mol
- C=C[C@@H](S)[C@](C)(O)CC: reaction energy +37 ± 3 kJ/mol; activation energy 360 ± 3 kJ/mol